[1,4] hydrogen shift: 12 computed examples (gas phase, electronic energies; closed-shell steps only; machine-learned potential)

reaction energy, barrier in kJ/mol
C/C(=C/CO)NN | C/C(CCO)=[NH+]\[NH-] | +48 ± 2 | 323 ± 2
COC(=O)c1ccccn1 | C=[O+][C-](O)c1ccccn1 | +248 ± 3 | 288 ± 3
CC(=N)N=C=CO | CC(=N)[NH+]=C=C[O-] | +26 ± 2 | 165 ± 2
CC1=NC(SS)[SiH2]N1 | CC1=[NH+][SiH2]C(S[S-])N1 | +42 ± 2 | 62 ± 2
S/C=C1\CSC=C1S | [S-]C1=C(CS)C[S+]=C1 | +82 ± 9 | 172 ± 2
O=C=C=C(F)NO | O=C=C/C(F)=[NH+]\[O-] | -11 ± 2 | 54 ± 2
C=C/C(=C/C)NO | C=C/C(CC)=[NH+]\[O-] | -26 ± 2 | 278 ± 9
Bc1o[nH+]cc1[O-] | B=C1ONC=C1O | +153 ± 9 | 252 ± 9
CSc1cccnc1C#N | C=[S+][C-]1CC=CN=C1C#N | +220 ± 3 | 353 ± 9
CSCN=[N+]=[N][Al-]([Cl])([Cl])[Cl] | CSC=[N+]=N[NH][Al-]([Cl])([Cl])[Cl] | -33 ± 3 | 243 ± 3
N#C/C=C(O)\N=C\O | N#CC/C(O)=N\[C]O | +157 ± 2 | 230 ± 2
O=C=C1NC[C@H]2CC[C@@H]12 | [O-]/C=C1\[NH+]=C[C@H]2CC[C@@H]12 | +10 ± 3 | 244 ± 3